Lowest calculated barriers found (electronic energies, gas phase; relative to separate molecules; closed-shell steps only)

CNCNOC.PC(S)/C=C\Br

| product | barrier (kJ/mol) | reaction energy (kJ/mol) | kind |
|---|---|---|---|
| CONCN(C)[C@H](CBr)[C@H](P)S | 222 ± 4 | -75 ± 4 | addition |
| CNCN(OC)[C@H](CBr)[C@H](P)S | 273 ± 9 | -78 ± 4 | addition |